Loss of hydrogen sulfide, calculated reaction energy and barrier (electronic energies, gas phase; products apart; closed-shell steps only; from a machine-learned potential)

reaction energy, barrier in kcal/mol
NC(S)CN(O)CO → N/C=C/N(O)CO.S: 18 ± 1, 52 ± 1
C#CCC(C)S → C#CCC=C.S: 23 ± 1, 73 ± 1
C[SiH2][C@H](C)[C@H](Br)[C@@H](C)S → C=C[C@@H](Br)[C@@H](C)[SiH2]C.S: 21 ± 1, 70 ± 1
CO[C@H](C)[C@@](Cl)(C[SiH3])[C@H](C)S → C=C[C@](Cl)(C[SiH3])[C@@H](C)OC.S: 20 ± 1, 76 ± 2
C#CCC(C)S → C#C/C=C/C.S: 19 ± 1, 69 ± 1
CN/C(Cl)=C(/O)S → CNC(Cl)=C=O.S: 25 ± 1, 51 ± 1